Easiest reactions found, calculated (electronic energies, gas phase; products apart; closed-shell steps only; ±3 kJ/mol)

Reactant: C/C=C(\C)C(=N)OCC
Product: C/C=C(\C)C(N)=O.C=C
Reaction energy: +30 kJ/mol
Barrier: 236 kJ/mol

Reactant: C/C=C(\C)C(=N)OCC
Product: C/C=C(\C)C#N.CCO
Reaction energy: +52 kJ/mol
Barrier: 272 kJ/mol

Reactant: C/C=C(\C)C(=N)OCC
Product: CC[C@@H](C)[C@]1(C)NC1=O
Reaction energy: +57 kJ/mol
Barrier: 324 kJ/mol

---

Reactant: CN1CP1N=C=C=N
Product: C=NC.N=C=[C-][N+]#P
Reaction energy: +52 kJ/mol
Barrier: 101 kJ/mol

Reactant: CN1CP1N=C=C=N
Product: CN1C=P1.N#CC=N
Reaction energy: +51 kJ/mol
Barrier: 154 kJ/mol